Isomers by computed energy, kJ/mol (gas phase, electronic energies; best shapes found; machine-learned potential, ±2 kJ/mol)

| isomer | energy |
|---|---|
| C/C=N/CC#CS | 0 |
| C/C=N\CC#CS | 11 |
| C[C@@H]1N2C[C@@]12C=S | 25 |
| CC/N=C1/CC1=S | 49 |
| CCN1CC1=C=S | 59 |